Lowest calculated barriers found (gas phase, electronic energies; relative to the pair in contact; products in contact; machine-learned potential, ±0.03 eV)

C=[N+]([O-])[O-].N#C/C=C/CCl
→ C=CC(C#N)C[N+](=O)[O-].[Cl-]: barrier 0.62 eV; reaction energy -1.11 eV
→ C=CC(C#N)O[N+](=C)[O-].[Cl-]: barrier 0.98 eV; reaction energy -0.02 eV


C=C=CC(N)=O.C=[N+]([O-])[O-]
→ C=C(/C=C(\N)[O-])O[N+](=C)[O-]: barrier 0.83 eV; reaction energy 0.42 eV
→ C=C(/C=C(/N)[O-])O[N+](=C)[O-]: barrier 1.18 eV; reaction energy 0.37 eV
→ C=C=CC(=O)N[O-].C=[NH+][O-]: barrier 2.85 eV; reaction energy 1.14 eV